Calculated reaction path (gas phase, no zero-point energy; from a machine-learned potential, ±0.8 kcal/mol)

C=CC/C(=N/OC)C1CC1 → CON1CCCC1=C1CC1

Start (Å)
C -0.96 -2.41 2.18
C -0.98 -1.15 1.74
C -1.24 -0.78 0.31
C -0.07 -0.07 -0.32
N 0.67 -0.81 -1.06
O 1.75 -0.10 -1.61
C 2.51 -1.01 -2.38
C 0.18 1.36 -0.07
C -0.60 2.14 0.95
C -0.87 2.37 -0.50
H -1.14 -3.24 1.51
H -0.77 -2.64 3.22
H -0.78 -0.35 2.44
H -2.12 -0.14 0.25
H -1.44 -1.68 -0.27
H 2.89 -1.82 -1.76
H 1.91 -1.42 -3.19
H 3.33 -0.43 -2.79
H 1.20 1.67 -0.24
H -0.06 2.90 1.49
H -1.36 1.63 1.52
H -1.79 1.97 -0.90
H -0.52 3.27 -0.97

Saddle point (Å), 75.3 kcal/mol above the start
C 0.77 -1.78 2.14
C -0.18 -0.71 2.10
C -1.27 -0.86 1.02
C -0.63 -0.20 -0.17
N -0.26 -0.98 -1.14
O 0.50 -0.30 -2.09
C 1.01 -1.26 -3.00
C -0.20 1.12 0.13
C -0.90 2.39 0.39
C 0.28 2.31 -0.58
H 0.88 -2.44 1.28
H 1.54 -1.81 2.90
H -0.53 -0.39 3.08
H -2.17 -0.32 1.31
H -1.52 -1.90 0.82
H 1.68 -1.95 -2.48
H 0.20 -1.82 -3.47
H 1.56 -0.70 -3.74
H 0.34 0.28 1.67
H -0.73 2.90 1.33
H -1.89 2.53 -0.02
H 0.08 2.38 -1.64
H 1.20 2.77 -0.26

Product (Å), 8.0 kcal/mol from the start
C 1.01 -1.27 1.45
C -0.31 -1.33 2.21
C -1.10 -0.14 1.64
C -0.45 0.11 0.30
N 0.55 -0.89 0.12
O 1.63 -0.43 -0.66
C 1.61 -1.12 -1.90
C -0.73 1.08 -0.55
C -1.57 2.24 -0.85
C -0.46 1.78 -1.81
H 1.54 -2.21 1.42
H 1.67 -0.49 1.86
H -0.82 -2.27 1.98
H -0.98 0.75 2.26
H -2.16 -0.34 1.55
H 1.70 -2.20 -1.75
H 0.69 -0.91 -2.45
H 2.47 -0.75 -2.46
H -0.17 -1.27 3.29
H -1.41 3.15 -0.30
H -2.59 2.07 -1.17
H -0.77 1.32 -2.74
H 0.42 2.39 -1.88

Changing bonds at start, saddle and product (Å; atoms numbered as listed): C8-H19 1.08, 1.84, 4.54; C1-N5 3.97, 3.53, 1.46; C2-H19 4.08, 1.20, 1.09


CCC(O)/C(C)=C\C(C)=C=N → C=C.CC(=C=N)C/C(C)=C\O (loss of ethylene)

Start (Å)
C -1.34 -1.95 0.75
C -0.10 -2.35 -0.03
C 0.84 -1.18 -0.33
O 1.44 -0.68 0.86
C 0.16 -0.08 -1.11
C -0.24 -0.52 -2.49
C -0.10 1.18 -0.73
C 0.09 1.91 0.53
C 0.44 3.38 0.43
C -0.11 1.38 1.72
N -0.41 0.94 2.82
H -1.08 -1.45 1.68
H -1.96 -1.27 0.17
H -1.94 -2.83 0.99
H -0.37 -2.83 -0.97
H 0.48 -3.09 0.53
H 1.64 -1.56 -0.99
H 1.94 -1.41 1.24
H 0.58 -1.03 -3.00
H -1.08 -1.23 -2.45
H -0.55 0.33 -3.09
H -0.53 1.81 -1.50
H -0.30 3.90 -0.18
H 1.42 3.51 -0.03
H 0.45 3.85 1.41
H 0.37 0.48 3.30

Saddle point (Å), 61.0 kcal/mol above the start
C -0.99 -1.87 0.61
C 0.20 -2.28 -0.01
C 1.30 -0.65 -0.67
O 1.89 -0.19 0.49
C 0.24 0.07 -1.21
C -0.25 -0.39 -2.56
C -0.73 0.65 -0.36
C -0.37 1.53 0.80
C 0.58 2.68 0.60
C -0.92 1.31 1.98
N -1.53 1.19 3.04
H -1.00 -1.74 1.68
H -1.10 -0.49 0.18
H -1.93 -2.19 0.18
H 0.14 -2.84 -0.94
H 1.04 -2.55 0.62
H 1.97 -1.17 -1.35
H 2.55 -0.83 0.76
H 0.54 -0.89 -3.13
H -1.08 -1.10 -2.44
H -0.61 0.45 -3.15
H -1.61 1.02 -0.90
H 0.21 3.33 -0.20
H 1.56 2.30 0.30
H 0.68 3.27 1.50
H -1.05 0.60 3.72

Product (Å), 22.2 kcal/mol from the start
C -1.92 -2.48 1.43
C -0.66 -2.57 0.99
C 1.59 -0.37 -1.07
O 2.02 -0.37 0.24
C 0.42 0.13 -1.46
C 0.04 0.02 -2.91
C -0.63 0.76 -0.58
C -0.16 1.43 0.68
C 0.80 2.58 0.57
C -0.58 1.00 1.84
N -1.08 0.67 2.92
H -2.30 -1.56 1.85
H -1.39 0.00 -0.35
H -2.59 -3.32 1.38
H -0.28 -3.49 0.57
H 0.02 -1.73 1.03
H 2.27 -0.81 -1.78
H 2.91 -0.73 0.26
H 0.81 -0.49 -3.49
H -0.89 -0.54 -3.02
H -0.12 1.00 -3.35
H -1.15 1.52 -1.19
H 0.39 3.35 -0.08
H 1.74 2.24 0.13
H 1.00 3.02 1.54
H -0.55 -0.06 3.40

Changing bonds at start, saddle and product (Å; atoms numbered as listed): C1-H13 1.09, 1.45, 3.09; C2-C3 1.53, 2.06, 3.76; C7-H13 3.20, 1.32, 1.09